[1,3] hydrogen shift, calculated (gas phase, no zero-point energy; closed-shell steps only; from a machine-learned potential, ±0.02 eV)

reaction energy in eV
- CC#C[SiH2]N(C)C → CC=C=[SiH]N(C)C: +1.09
- CC1=C(O)SCCO1 → CC1OCCSC1=O: -0.61
- CN/C(=N/P)C(C)(C)Cl → CNC(N=P)C(C)(C)Cl: +0.54
- C=CC(=S)C(C)=O → C=C=C(S)C(C)=O: +0.46
- NP1=[NH+]C(=O)[SiH2]C=1[O-] → NP1=[NH+]C([O-])=[SiH]C=1O: +0.74
- CC1=C(O)CCC(C)C1(C)C → C[C@@H]1C(=O)CC[C@H](C)C1(C)C: -0.23
- CC(C)=C=CC(N)C=O → CC(C)=C=[C-]C([NH3+])C=O: +2.69
- C=C(NC)C(C)(C)O → C/N=C(/C)C(C)(C)O: +0.12
- C=NNC(=C)CON → C=C(CON)/N=N/C: +0.02
- C=C(N)/C=N/NC → C=C(N)C/N=N/C: +0.21
- CC1=N[C@@H]2N[C@@H]2C1 → C=C1C[C@H]2N[C@H]2N1: +0.26
- C=CC(F)C(=O)S → C=C/C(F)=C(\O)S: +0.66
- C[C@@H](F)C(=O)[C@](C)(O)N=O → C/C(F)=C(\O)C(C)(O)N=O: +0.35
- CC(Br)C(=O)Br → C/C(Br)=C(/O)Br: +0.69
- CC1=C/C(=N/N)C1 → CC1=CC(NN)=C1: +1.76